[1,2] hydrogen shift, calculated reaction energy and barrier (gas phase, no zero-point energy; closed-shell steps only; machine-learned potential, ±0.02 eV)

reaction energy, barrier in eV
- CC[C@@H](O)[C@H](C)NO → CC[C@@H](O)[C@H](C)[NH2+][O-]: 0.62, 2.19
- C=NC1CC=CS1 → C=NC1CC[C]S1: 1.76, 2.77
- CCN(C)C → [CH2-][NH+](C)CC: 2.48, 3.43
- CC1=NNC1 → CC1=[NH+][N-]C1: 1.23, 2.97
- C=C(F)C1=NCCC1 → C=C(F)[C-]1CCC=[NH+]1: 1.30, 3.10
- C/C=C\CC#CN(C)C → C/C=C\C=C/[C]N(C)C: 0.27, 2.68